Calculated barriers (gas phase, no zero-point energy)

{"reactant": "CC(=O)NCC(O)CN=[N+]=[N-]", "reactions_kj_mol": [{"product": "CC(=O)NCC(O)C=N.N#N", "barrier": 171, "error": 9, "type": "loss of nitrogen"}, {"product": "C=NC(O)CNC(C)=O.N#N", "barrier": 184, "error": 9, "type": "loss of nitrogen"}, {"product": "CC(=O)N1CC(O)CN1.N#N", "barrier": 196, "error": 9, "type": "loss of nitrogen"}, {"product": "C=C(O)CNC(C)=O.[N-]=[N+]=N", "barrier": 212, "error": 3}, {"product": "CC(=O)NCC(O)/C=N/N=N", "barrier": 259, "error": 3, "type": "[1,4] hydrogen shift"}, {"product": "CC(=O)NCC1CN=[N+]([NH-])O1", "barrier": 310, "error": 3}]}